Computed reactant, transition state and product (gas phase, no zero-point energy; from a machine-learned potential, ±3 kJ/mol)

COC(=O)CCO.[CH2-]C#N → CC#N.CO/C([O-])=C/CO (hydrogen transfer between molecules)

Start (Å)
C -0.41 1.02 0.42
C 0.20 -0.22 0.98
O -0.44 -1.18 1.37
O 1.53 -0.16 1.03
C 2.17 -1.42 1.23
C -1.77 1.32 1.04
O -2.72 0.30 0.83
H 0.27 1.86 0.57
H -0.50 0.88 -0.67
H 1.81 -1.90 2.13
H 3.23 -1.20 1.31
H 1.98 -2.04 0.35
H -2.17 2.23 0.59
H -1.65 1.51 2.12
H -2.24 -0.52 1.00
C -0.20 0.43 -3.07
C 0.48 -0.58 -2.42
N 1.05 -1.40 -1.78
H 0.39 1.11 -3.67
H -1.19 0.19 -3.45

Saddle point (Å), 32 kJ/mol above the start
C -0.35 1.10 0.40
C 0.16 -0.06 1.06
O -0.50 -1.01 1.48
O 1.52 -0.10 1.08
C 2.07 -1.41 1.24
C -1.79 1.45 0.70
O -2.68 0.36 0.47
H 0.33 1.95 0.42
H -0.28 0.71 -0.90
H 1.67 -1.89 2.13
H 3.15 -1.26 1.34
H 1.86 -2.01 0.36
H -2.12 2.26 0.04
H -1.92 1.81 1.73
H -2.20 -0.41 0.83
C -0.19 0.26 -2.33
C 0.69 -0.85 -2.34
N 1.43 -1.75 -2.24
H 0.19 1.09 -2.93
H -1.20 -0.01 -2.62

Product (Å), -47 kJ/mol from the start
C -0.29 1.75 0.48
C 0.23 0.60 1.01
O -0.41 -0.43 1.39
O 1.63 0.57 1.11
C 2.16 -0.70 1.41
C -1.78 1.89 0.40
O -2.44 0.69 -0.06
H 0.36 2.54 0.14
H -0.27 -1.40 -0.67
H 1.72 -1.12 2.32
H 3.23 -0.56 1.54
H 1.99 -1.41 0.60
H -2.05 2.68 -0.30
H -2.22 2.15 1.37
H -1.96 0.01 0.45
C -0.27 -1.08 -1.71
C 0.39 -2.06 -2.56
N 0.91 -2.84 -3.25
H 0.24 -0.12 -1.76
H -1.30 -0.93 -2.03

Bond lengths, start to saddle to product (Å; atoms in order): C1–H9 1.10, 1.36, 3.34; H9–C16 2.46, 1.50, 1.09


C/C(CN1CC1)=N/N → C1=NC1.C=C(C)NN

Start (Å)
C 0.15 -1.33 -1.74
C 0.56 -0.17 -0.89
C -0.44 0.93 -0.59
N -1.09 0.93 0.73
C -1.75 -0.30 1.15
C -0.50 0.14 1.81
N 1.78 -0.12 -0.50
N 2.20 1.00 0.20
H -0.68 -1.88 -1.30
H 0.99 -2.00 -1.87
H -0.19 -0.98 -2.72
H -1.23 0.91 -1.33
H 0.07 1.89 -0.69
H -1.68 -1.16 0.50
H -2.71 -0.16 1.63
H -0.54 0.60 2.79
H 0.38 -0.45 1.60
H 1.52 1.37 0.85
H 3.06 0.77 0.68

Saddle point (Å), 273 kJ/mol above the start
C 0.11 -1.42 -1.53
C 0.53 -0.12 -0.93
C -0.11 1.06 -1.19
N -1.15 1.03 0.88
C -1.78 -0.31 1.08
C -0.51 0.15 1.67
N 1.43 -0.24 0.09
N 2.03 0.97 0.48
H 0.01 -2.19 -0.76
H 0.87 -1.77 -2.23
H -0.83 -1.33 -2.06
H -0.90 1.09 -1.92
H 0.29 2.01 -0.88
H -1.72 -1.02 0.26
H -2.71 -0.29 1.63
H -0.13 0.36 2.66
H 0.53 -0.42 1.02
H 1.34 1.67 0.75
H 2.61 0.77 1.28

Product (Å), 114 kJ/mol from the start
C 0.91 -1.89 -0.69
C 0.66 -0.44 -0.96
C -0.22 0.00 -1.87
N -0.62 0.45 2.01
C -1.91 0.91 1.29
C -1.57 -0.35 1.91
N 1.51 0.39 -0.22
N 1.17 1.76 -0.20
H 0.75 -2.12 0.37
H 1.94 -2.15 -0.92
H 0.24 -2.51 -1.28
H -0.77 -0.71 -2.46
H -0.35 1.06 -2.06
H -1.83 1.02 0.21
H -2.51 1.64 1.82
H -1.81 -1.36 2.19
H 1.65 0.02 0.71
H 0.63 1.97 0.63
H 2.03 2.29 -0.16

Changing bonds at start, saddle and product (Å; atoms numbered as listed): C3–N4 1.47, 2.31, 3.92; C6–H17 1.08, 1.35, 3.46; N7–H17 2.55, 1.30, 1.01


COC(=O)CC(F)(F)F.[Br-] → CBr.O=C([O-])CC(F)(F)F (substitution at carbon)

Start (Å)
C 0.35 1.33 0.16
C -0.29 -0.04 0.29
O -1.15 -0.33 1.08
O 0.25 -0.85 -0.61
C -0.24 -2.21 -0.62
C -0.20 2.36 1.11
F -0.01 2.03 2.39
F 0.43 3.53 0.91
F -1.50 2.59 0.93
H 0.21 1.69 -0.86
H 1.42 1.24 0.33
H -1.31 -2.20 -0.84
H 0.32 -2.73 -1.40
H -0.08 -2.66 0.36
Br 1.44 -4.31 -3.07

Saddle point (Å), 87 kJ/mol above the start
C 0.28 1.51 0.28
C -0.04 0.01 0.10
O -0.87 -0.54 0.82
O 0.65 -0.50 -0.84
C 0.25 -2.42 -1.19
C -0.49 2.22 1.35
F -0.26 1.73 2.58
F -0.12 3.53 1.39
F -1.81 2.22 1.15
H 0.08 2.02 -0.66
H 1.34 1.62 0.50
H -0.71 -2.16 -1.57
H 1.11 -2.41 -1.83
H 0.35 -2.67 -0.15
Br -0.11 -4.72 -1.77

Product (Å), 36 kJ/mol from the start
C 0.64 1.68 -0.02
C 0.36 0.16 -0.22
O -0.52 -0.37 0.49
O 1.07 -0.35 -1.12
C -0.55 -3.02 -0.63
C -0.14 2.38 1.06
F 0.08 1.89 2.28
F 0.22 3.69 1.12
F -1.46 2.38 0.85
H 0.44 2.19 -0.95
H 1.69 1.81 0.21
H -1.50 -2.58 -0.89
H 0.27 -2.46 -1.07
H -0.43 -3.13 0.43
Br -0.54 -4.84 -1.40

Changing bonds at start, saddle and product (Å; atoms numbered as listed): O4–C5 1.45, 1.99, 3.16; C5–Br15 3.64, 2.40, 1.97